Loss of methane, calculated (gas phase, no zero-point energy; products apart, ions in contact; closed-shell steps only)

(barrier, reaction energy; kcal/mol)
- C[BH2-]C=C=[N+](C)C → BC#CN(C)C.C: 34.2 ± 0.5, -6.0 ± 0.5
- CO/C(=C(\C)N)C(C)(N)S → C.CO/C(C(C)=N)=C(/N)S: 65.8 ± 0.7, 6.2 ± 0.7
- CCN(S)C(=O)OC(C)C → C.C=[N+]([S-])C(=O)OC(C)C: 70.0 ± 0.7, 35.2 ± 0.7
- C/N=C(/C)P(C)C → C.C=N/C(C)=P/C: 73.6 ± 0.5, 22.6 ± 0.5
- COC/[O+]=C\C=C\CC(C)=O → C.COCO/C=C/C=C\C#[O+]: 75.1 ± 0.4, 10.3 ± 0.4
- C/N=C(\CC1CC1)[Si](C)(C)C → C.C[Si](C)(C)N=C=CC1CC1: 78.2 ± 2.1, -2.2 ± 0.8
- C/N=C(/CF)C(C)(C)C → C.C=NC(CF)=C(C)C: 80.3 ± 0.6, 15.2 ± 0.6
- CC(=O)/C(CCl)=C(\C)F → C.C=C(F)C(=C=O)CCl: 83.1 ± 0.7, 28.3 ± 0.6
- CC1=CC1(C)C(C)(C)O → C.CC(=O)C1(C)C=C1C: 85.6 ± 0.4, 4.9 ± 0.4
- CC(O)(O)[SiH2]OC/N=C/O → C.O=C(O)[SiH2]OC/N=C/O: 86.1 ± 0.8, -1.5 ± 0.7
- C[C@H]([C@H](C)S)[C@H](C)CS → C.C[C@@H](/C=C\S)[C@H](C)S: 86.2 ± 0.6, 17.6 ± 0.6
- C/N=C(\CNC(C)=O)N(C)C → C.C/N=C(\CN=C=O)N(C)C: 87.5 ± 0.8, 17.0 ± 0.8
- C#CC/C(=N\C)NC(C)=O → C.C#CC/C(N=C=O)=N\C: 87.8 ± 0.7, 16.6 ± 0.7
- C=CC(=C)CC(C)(C)O → C.C=CC(=C)CC(C)=O: 88.0 ± 0.4, 6.1 ± 0.4
- C/N=C/CCOC → C.C/N=C/CC=O: 89.0 ± 2.1, -0.5 ± 0.5
- C/N=C(/CNC(C)=O)COC → C.C/N=C(/CN=C=O)COC: 89.2 ± 0.8, 19.6 ± 0.8
- C/N=C(/N)C[Si](C)(C)C → C.C=[Si](C)C/C(N)=N\C: 93.5 ± 0.6, 52.4 ± 0.6
- CC[C@H](C)B[C@](C)(N)CC → C.CCC(=N)BC(C)CC: 103.1 ± 0.7, 14.6 ± 0.7
- CC(=N)N(C)CCF → C.CN(C#N)CCF: 105.8 ± 0.6, 15.3 ± 0.6
- CC/C(C)=N/C → C.CC=C=NC: 105.9 ± 0.5, 29.1 ± 0.4
- C/N=C(/C)CF → C.CN=C=CF: 107.8 ± 0.4, 36.6 ± 0.4
- CC(NCN)C(N)=O → C.NC/N=C\C(N)=O: 110.4 ± 0.6, 19.7 ± 0.6